Isomers, calculated energies in kJ/mol (gas phase, no zero-point energy; best shapes found; machine-learned potential)

| isomer | energy |
|---|---|
| C=NC1=NC=NNC=N1 | 0 |
| C/N=C1\N=C=NNC=N1 | 95 ± 3 |
| C=NC1=N[C]NNC=N1 | 167 ± 3 |

| isomer | energy |
|---|---|
| CC(C)=[SH+] | 0 |
| C/C=[S+]/C | 8 ± 1 |
| CC1C[SH+]1 | 26 ± 1 |
| C1C[SH+]C1 | 36 ± 1 |
| CCC=[SH+] | 40 ± 1 |

| isomer | energy |
|---|---|
| COC(C)C(=O)SC#N | 0 |
| COC(C)(C=O)SC#N | 37 ± 3 |
| CO/C(C)=C(/O)SC#N | 72 ± 3 |

| isomer | energy |
|---|---|
| CC(C)/C=C1\OCC1(C)N | 0 |
| C=C(N)/C(=C/C(C)C)OC | 1 ± 3 |
| COC1(CC(C)C)CC1=N | 92 ± 3 |